Calculated reaction path (electronic energies, gas phase; from a machine-learned potential, ±3 kJ/mol)

C=C(N)C(=C=CN)OCO → C=C(N)C(=O)/C=C\N.C=O (loss of formaldehyde)

20
reactant, positions in Å
C 1.81 0.21 -1.75
C 0.97 1.04 -1.11
N 0.91 2.41 -1.31
C 0.05 0.53 -0.06
C 0.24 -0.58 0.62
C 0.57 -1.77 1.09
N 0.33 -2.98 0.45
O -1.02 1.37 0.13
C -1.84 1.05 1.23
O -2.62 -0.09 1.04
H 1.83 -0.84 -1.51
H 2.50 0.59 -2.49
H 0.01 2.81 -1.10
H 1.26 2.70 -2.21
H 1.11 -1.87 2.02
H 0.14 -3.76 1.06
H -0.32 -2.93 -0.32
H -2.52 1.89 1.33
H -1.20 0.95 2.11
H -2.03 -0.85 1.14

20
transition state, 113 kJ/mol above the reactant
C 1.91 0.05 -1.17
C 0.81 0.80 -0.96
N 0.54 1.97 -1.63
C -0.19 0.43 0.08
C -0.18 -0.68 0.89
C 0.20 -1.98 0.71
N 0.36 -2.65 -0.45
O -1.10 1.36 0.25
C -1.75 1.39 1.70
O -2.16 0.22 2.09
H 2.12 -0.80 -0.55
H 2.63 0.33 -1.92
H -0.41 2.30 -1.57
H 0.97 2.08 -2.53
H 0.30 -2.61 1.59
H 0.38 -3.65 -0.45
H 0.25 -2.17 -1.32
H -2.52 2.14 1.54
H -0.89 1.81 2.25
H -1.10 -0.45 1.78

20
product, -65 kJ/mol relative to the reactant
C 2.09 -0.01 -1.19
C 0.96 0.72 -1.10
N 0.66 1.80 -1.89
C -0.02 0.50 0.01
C -0.08 -0.73 0.80
C 0.07 -2.02 0.42
N 0.51 -2.55 -0.75
O -0.81 1.42 0.25
C -2.33 1.54 2.58
O -2.42 0.50 3.19
H 2.29 -0.79 -0.48
H 2.84 0.20 -1.95
H -0.27 2.17 -1.79
H 1.08 1.86 -2.80
H -0.19 -2.77 1.16
H 0.23 -3.49 -0.96
H 0.66 -1.95 -1.54
H -3.08 1.84 1.84
H -1.50 2.24 2.75
H -0.51 -0.58 1.78

Changing bonds at start, saddle and product (Å; atoms numbered as listed): O8–C9 1.42, 1.59, 2.79; O10–H20 0.96, 1.29, 2.61; C5–H20 2.35, 1.30, 1.08